Calculated reactions, lowest barriers found (gas phase, electronic energies; products apart; closed-shell steps only)

C=CO/C=C\C#N
1. C/C=[O+]\[C-]=C/C#N; energy change 55 ± 1 kcal/mol; activation energy 62 ± 1 kcal/mol  ([1,4] hydrogen shift)
2. C#C.N#CCC=O; energy change 27 ± 1 kcal/mol; activation energy 78 ± 1 kcal/mol  (loss of acetylene)
3. C=C.N#CC=C=O; energy change 11 ± 1 kcal/mol; activation energy 87 ± 2 kcal/mol  (loss of ethylene)


C=N[C@H](NC)[C@@H]1CN1CF
1. C/N=C/C1CN1CF.C=N; energy change 18 ± 1 kcal/mol; activation energy 53 ± 1 kcal/mol
2. CN/C=N/CC/C=N/CF; energy change -28 ± 1 kcal/mol; activation energy 62 ± 1 kcal/mol